Computed reactions, easiest found (gas phase, no zero-point energy; reactants and products apart; closed-shell steps only; from a machine-learned potential, ±2 kJ/mol)

reaction, barrier, reaction energy (kJ/mol)
C[C@H](O)[C@@]1(C)NO1>>C/C(O)=C(\C)NO,287,-28
C[C@H](O)[C@@]1(C)NO1>>C=C(NO)C(C)O,295,0
C[C@H](O)[C@@]1(C)NO1>>C=CC1(C)NO1.O,299,65
C/C=C(\F)S.O/C(S)=C(\F)Cl>>C[C@H](C(F)=S)[C@](O)(S)[C@H](F)Cl,76,-153
C/C=C(\F)S.O/C(S)=C(\F)Cl>>C[C@H]([C@@H](F)S)[C@@](F)(Cl)C(O)=S,90,-181
C/C=C(\F)S.O/C(S)=C(\F)Cl>>C[C@H](C(F)=S)[C@](F)(Cl)[C@H](O)S,110,-156
C/C=C(\F)S.O/C(S)=C(\F)Cl>>C[C@H](C(F)=S)[C@@](F)(Cl)[C@@H](O)S,113,-155
BC1=C=C(C)CCC1>>BC1(C)C#CCCC1,98,71
BC1=C=C(C)CCC1>>BC#CC(=C)C.C=C,183,57
BC1=C=C(C)CCC1>>BC(=C)C#CC.C=C,190,87
BC1=C=C(C)CCC1>>CC1CCCC2=C1B2,208,-152
BC1=C=C(C)CCC1>>BC(C#CC)CC=C,242,15